Computed reactant, transition state and product (gas phase, no zero-point energy; from a machine-learned potential, ±0.5 kcal/mol)

CB1CCC=C1F → C/B=C/C/C=C/F

15
reactant, positions in Å
C 1.169 0.413 -1.908
B 0.328 0.210 -0.612
C 0.189 -1.068 0.295
C -0.746 -0.668 1.458
C -1.147 0.752 1.191
C -0.577 1.250 0.080
F -0.808 2.512 -0.335
H 1.937 1.171 -1.725
H 1.664 -0.489 -2.266
H 0.552 0.818 -2.712
H -0.226 -1.897 -0.284
H 1.159 -1.424 0.650
H -0.249 -0.746 2.426
H -1.628 -1.309 1.518
H -1.822 1.306 1.831

15
transition state, 60.1 kcal/mol above the reactant
C 1.314 0.260 -1.889
B 0.566 -0.117 -0.571
C 0.397 -1.048 0.506
C -0.596 -0.668 1.568
C -1.250 0.619 1.194
C -0.901 1.024 -0.035
F -1.231 2.186 -0.606
H 1.728 1.267 -1.857
H 2.147 -0.432 -2.028
H 0.685 0.192 -2.777
H -0.877 0.157 -0.783
H 1.023 -1.910 0.695
H -0.056 -0.478 2.502
H -1.334 -1.441 1.804
H -1.821 1.221 1.885

15
product, +48.6 kcal/mol relative to the reactant
C 1.640 -0.022 -1.902
B 0.954 -0.509 -0.623
C 0.405 -1.049 0.529
C -0.561 -0.503 1.546
C -1.313 0.733 1.151
C -1.414 1.198 -0.084
F -2.120 2.311 -0.358
H 2.067 0.973 -1.776
H 2.479 -0.698 -2.092
H 1.000 -0.033 -2.782
H -1.001 0.750 -0.977
H 0.799 -2.040 0.755
H -0.023 -0.284 2.473
H -1.292 -1.270 1.815
H -1.830 1.276 1.931

Bond lengths, start to saddle to product (Å; atoms in order): B2–C6 1.54, 1.93, 2.97; C3–H11 1.09, 2.18, 2.73; C6–H11 3.19, 1.15, 1.08


C=C1CN1C(F)(Cl)Br → F[C-](Cl)[N+]1=C(CBr)C1 ([1,4] shift of a group)

12
reactant, positions in Å
C 0.026 -1.405 1.473
C -0.303 -0.791 0.354
C -1.219 -0.139 -0.563
N 0.250 -0.206 -0.793
C 1.044 0.956 -0.728
F 2.317 0.584 -0.532
Cl 0.920 1.834 -2.250
Br 0.618 2.205 0.743
H -0.744 -1.737 2.150
H 1.061 -1.580 1.722
H -1.796 -0.703 -1.280
H -1.618 0.821 -0.259

12
transition state, 35.2 kcal/mol above the reactant
C 0.115 -0.680 1.498
C -0.340 -1.044 0.238
C -1.260 -0.322 -0.664
N 0.183 -0.412 -0.899
C 1.089 0.489 -1.068
F 2.292 0.253 -0.616
Cl 0.985 1.704 -2.232
Br 0.364 1.668 1.472
H -0.577 -0.761 2.323
H 1.152 -0.859 1.737
H -1.858 -0.871 -1.376
H -1.586 0.674 -0.378

12
product, +32.1 kcal/mol relative to the reactant
C 0.107 -0.609 1.609
C -0.317 -0.914 0.250
C -1.251 -0.153 -0.619
N 0.189 -0.247 -0.830
C 1.135 0.490 -1.289
F 2.348 0.352 -0.784
Cl 1.059 1.294 -2.779
Br 0.190 1.381 1.983
H -0.590 -0.981 2.350
H 1.116 -0.943 1.820
H -1.859 -0.680 -1.340
H -1.570 0.849 -0.337

Bond lengths, start to saddle to product (Å; atoms in order): C5–Br8 1.98, 2.89, 3.52; C1–Br8 3.73, 2.36, 2.03